Addition, calculated (electronic energies, gas phase; relative to separate molecules; closed-shell steps only; machine-learned potential, ±0.6 kcal/mol)

(reaction energy; kcal/mol)
C=CC(=C)C.c1c[nH]cn1 | C=CC(=C)CC1CN=CN1 | -2
C=CP(C)C.Nc1ccccc1 | C=CP(C)CC1(N)C=CCC=C1 | 16
C=CC#CC.F | CC=C=CCF | -8
C#N.C=C[Si](C)(C)C | C[Si](C)(C)/C=C/C=N | -13
C=Cc1cccs1.[SiH4] | [SiH3]C/C=C1\CC=CS1 | -10
C/C(C=O)=C/Cl.Cc1cnoc1O | Cc1cnoc1OC(C)(C=O)CCl | -11
C/C(N)=C/C=N.C[C@@H]1CS[C@H]1Br | C[C@@H]1CS[C@]1(Br)[C@](C)(N)/C=C\N | -8
C=CC1CCC1.CC(=O)O | CC(=O)OCCC1CCC1 | -15
C=CC(N)=O.C=CO | CC(CC=O)C(N)=O | -35
C=Cc1cccs1.CO | COC/C=C1/CC=CS1 | 5
C=CONC=O.O/C(F)=C\CS | C=CO/N=C\O[C@@H](CS)[C@H](O)F | -10
C=CS.NO | CC(S)NO | -25
C=CSC.Oc1ccccc1 | CSCCOc1ccccc1 | -13
C=CCN.O | CC(O)CN | -19
C=CC#CC.F | CC#CC(C)F | -12